Calculated relative energies of isomers, kcal/mol (gas phase, electronic energies; best shapes found)

N=C1CCC(F)=C1Cl < NC1=C(Cl)C(F)=CC1 < NC1=CCC(F)=C1Cl < NC1=C(Cl)C(F)C=C1 < N=C=CC/C(F)=C/Cl
0.0, 4.2 ± 0.6, 6.0 ± 0.6, 7.2 ± 0.6, 32.3 ± 0.6

C=C1ON=C(C)SC1C < C=C(O/N=C/C)C(C)=S < C=CC(=C)ONC(C)=S < C=C1NOC(=C)C(C)S1 < C/C=C1/CN(C(C)=S)O1 < C=C1O[N-]C(C)[S+]=C1C
0.0, 14.4 ± 0.7, 15.2 ± 0.7, 15.4 ± 0.6, 20.1 ± 0.6, 50.5 ± 2.1

O=C/C=C(/Br)C=O < O=CC1=CC(Br)O1 < O=CC1(Br)C=CO1 < Br[C@@]12O[C@H]3O[C@@H]1[C@H]32
0.0, 23.3 ± 0.5, 25.3 ± 0.5, 61.8 ± 0.5

C=CC#CC(N)=S < C=CC#CC(=N)S < NCC=C=C=C=S < CC=C=C1SC1=N < [NH2+]=C1CC=C=C1[S-]
0.0, 10.9 ± 0.5, 22.2 ± 0.5, 22.6 ± 0.5, 31.6 ± 2.1

CC(C)S/C=N\C(=O)O < CC(C)(SC=N)C(=O)O < CC1CSC=NC1(O)O < CC1(C)SC=NC1(O)O < CC1(C)SC(O)N=C1O < CC(C)(O)/C(O)=N\C=S < C=C(C)C(O)(O)/N=C\S
0.0, 0.4 ± 0.6, 1.0 ± 0.6, 1.2 ± 0.6, 1.5 ± 0.6, 15.2 ± 0.6, 26.3 ± 0.6

C=C(NC)C(=N)Cl < C/N=C(/C)C(=N)Cl < C=N/C(C)=C(\N)Cl < C=N[C@@]1(C)N[C@@H]1Cl
0.0, 3.0 ± 0.5, 3.2 ± 0.5, 20.7 ± 0.5

Cl[SiH2]C1C=CC1 < C=C/C=C(\[SiH3])Cl < [SiH3]C1(Cl)C=CC1 < [SiH3]C1(CCl)C=C1
0.0, 26.0 ± 0.4, 37.3 ± 0.4, 63.2 ± 0.4

CNCC(O)C(C)=O < CN(C)C(C)(O)C=O < CC(O)N(C)CC=O < C=C(O)C(O)CNC < CN1C[C@@H](O)[C@]1(C)O
0.0, 6.1 ± 0.6, 9.1 ± 0.6, 10.1 ± 0.6, 12.6 ± 0.6

CC1=CCC(=O)C(Cl)=C1 < C[C@@]12C=C(Cl)C(=O)[C@@H]1C2 < C=CC1(C)C=C(Cl)C1=O < C=C/C(C)=C\C(Cl)=C=O < CC1=CCC1C(Cl)=C=O
0.0, 12.7 ± 0.6, 32.0 ± 0.7, 34.2 ± 0.6, 43.5 ± 0.6

CC1=CCC1=C=C=O < C=C1CCC1=C=C=O < C=C1[C@@H]2C[C@]12C=C=O < C=C=CC(=C)C#CO < C=C1[C@@H]2C[C@]12C#CO
0.0, 1.2 ± 0.3, 17.2 ± 0.3, 26.0 ± 0.3, 47.6 ± 0.3